Computed reactions and barriers (electronic energies, gas phase; reactants and products apart; machine-learned potential, ±3 kJ/mol)

C=[CH:3][BH2-:2][OH+:1]C1(C)[BH2-][SH+]N1 → C=[CH2:3].CC1([O:1][BH2:2])[BH2-][SH+]N1 (loss of ethylene): broken O1-H4, B2-C3; formed H4-C3; barrier 139 kJ/mol   ΔE = -56 kJ/mol

---

C=NC(=O)N=[NH:2].C=[N:1]C(C)C=S → C=N/C([O-])=N/[NH:2][N+:1](=C)C(C)C=S (addition): formed N1-N2; barrier 91 kJ/mol   ΔE = 41 kJ/mol

---

C[C@H]1C[NH:3][CH2:2][C@@H:1](C)C1=[O:4] → CC(C[N:3]=[CH2:2])/C(=[CH:1]/C)[OH:4] (rearrangement): broken C1-C2, N3-H5; formed O4-H5; barrier 226 kJ/mol   ΔE = 105 kJ/mol

C[C@H]1C[NH:3][CH2:2][C@@H:1](C)C1=[O:4] → CC(C[N:3]=[CH2:2])/C(=[CH:1]\C)[OH:4] (rearrangement): broken C1-C2, N3-H5; formed O4-H5; barrier 252 kJ/mol   ΔE = 128 kJ/mol

C[C@@H]1C[NH:1]C[C@H:2](C)C1=O → CC1C[NH2+:1]C[C:2](C)=C1[O-] (hydrogen shift): broken C2-H3; formed N1-H3; barrier 253 kJ/mol   ΔE = 196 kJ/mol

C[C@@H]1CN[CH2:1][C@H:2](C)[C:3]1=O → CC(CN/[CH:1]=[CH:2]\C)[CH:3]=O (rearrangement): broken C1-H4, C2-C3; formed C3-H4; barrier 310 kJ/mol   ΔE = 100 kJ/mol

C[C@H]1CNC[C@@H:1](C)C1=[O:2] → CC1CNC[C:1](C)=C1[OH:2] ([1,3] hydrogen shift): broken C1-H3; formed O2-H3; barrier 313 kJ/mol   ΔE = 45 kJ/mol

C[C@@H]1CNC[C@H:1]([CH3:2])[C:3]1=O → CC(CNC[CH:1]=[CH2:2])[CH:3]=O (rearrangement): broken C1-C3, C2-H4; formed C3-H4; barrier 363 kJ/mol   ΔE = 122 kJ/mol